Computed reactions, easiest found (gas phase, no zero-point energy; reactants and products apart; closed-shell steps only)

C=CC(C)O/C=C/P(C)C

| product | reaction energy (kcal/mol) | barrier (kcal/mol) | kind |
|---|---|---|---|
| C/C=C\CC(C=O)P(C)C | -14 ± 1 | 35 ± 1 | [3,3] sigmatropic shift |
| C=CC=C.CP(C)CC=O | +7 ± 1 | 46 ± 1 | loss of butadiene |
| C=C[C-](C)/[O+]=C\CP(C)C | +42 ± 1 | 57 ± 1 | [1,4] hydrogen shift |
| C[C@H]1OC=C(P(C)C)[C@@H]1C | -22 ± 1 | 85 ± 1 |  |

* * *

C/C(F)=N\C1NP1

| product | reaction energy (kcal/mol) | barrier (kcal/mol) | kind |
|---|---|---|---|
| C=C(F)/N=C/NP | -9 ± 1 | 43 ± 1 |  |
| CC1(F)N=CNP1 | -27 ± 1 | 43 ± 1 | [1,3] shift of a group |
| C=C(F)/N=C/PN | -6 ± 1 | 48 ± 1 |  |
| C1=NP1.CC(=N)F | +20 ± 1 | 55 ± 1 |  |
| C/C(F)=N\C(=N)P | -8 ± 1 | 57 ± 2 |  |

* * *

C[C@](F)(C=O)[C@@H](N)OO

| product | reaction energy (kcal/mol) | barrier (kcal/mol) | kind |
|---|---|---|---|
| C[C@@]1(F)[C@@H](N)OO[C@H]1O | -10 ± 1 | 37 ± 1 |  |
| CC(F)(C=N)C=O.OO | +22 ± 1 | 52 ± 1 |  |
| C[C@@]1(F)[C@H](OO)N[C@H]1O | +10 ± 1 | 55 ± 1 |  |
| C=C(C=O)C(N)OO.F | +14 ± 1 | 63 ± 1 | loss of hydrogen fluoride |
| CC(=C=O)C(N)OO.F | +15 ± 1 | 83 ± 1 | loss of hydrogen fluoride |

* * *

C#CC1=C[C@H](C)C[C@@H]1C

| product | reaction energy (kcal/mol) | barrier (kcal/mol) | kind |
|---|---|---|---|
| C#C[C@@]12C[C@H](C)C[C@@H]1C2 | +12 ± 1 | 81 ± 2 |  |

* * *

C=CC(O/C=C/Cl)C1CCC1

| product | reaction energy (kcal/mol) | barrier (kcal/mol) | kind |
|---|---|---|---|
| O=CC(Cl)C/C=C/C1CCC1 | -19 ± 1 | 32 ± 1 | [3,3] sigmatropic shift |
| C/C=C/O/C=C/Cl.C1=CCC1 | +28 ± 1 | 61 ± 1 |  |
| C=C.C=CC(C=C)O/C=C/Cl | +24 ± 1 | 70 ± 2 | retro-[2+2] cycloaddition |

* * *

C=NO/C(C)=C(/C)O

| product | reaction energy (kcal/mol) | barrier (kcal/mol) | kind |
|---|---|---|---|
| C=NC(C)(O)C(C)=O | -45 ± 1 | 18 ± 2 | [1,3] shift of a group |

* * *

C#C[C@H]1C[C@H]1C.O=CC1(F)NS1

| product | reaction energy (kcal/mol) | barrier (kcal/mol) | kind |
|---|---|---|---|
| C[C@@H]1CC1=C=C[C@H](O)[C@]1(F)NS1 | -13 ± 1 | 27 ± 1 | addition |
| C=C(C(=O)[C@]1(F)NS1)[C@H]1C[C@H]1C | -44 ± 1 | 52 ± 1 | addition |
| C=C([C@H]1C[C@H]1C)N1S[C@]1(F)C=O | -34 ± 1 | 53 ± 1 | addition |

* * *

C=CC(O/C=C/C(F)F)c1ccc(C(F)(F)F)cc1

| product | reaction energy (kcal/mol) | barrier (kcal/mol) | kind |
|---|---|---|---|
| O=CC(C/C=C/c1ccc(C(F)(F)F)cc1)C(F)F | -19 ± 1 | 32 ± 1 | [3,3] sigmatropic shift |

* * *

ClP1S[C@H]2O[C@H]21.N=CSC1=CN1

| product | reaction energy (kcal/mol) | barrier (kcal/mol) | kind |
|---|---|---|---|
| N=CSC12[CH-][NH+]1P(Cl)C1OC1S2 | -16 ± 1 | 24 ± 2 |  |
| N=CS[C@@]12N[C@@H]1SP(Cl)[C@@H]1O[C@H]12 | -53 ± 1 | 39 ± 1 |  |

* * *

CB1CC(C)S1.CSC(C)S

| product | reaction energy (kcal/mol) | barrier (kcal/mol) | kind |
|---|---|---|---|
| CB(CSC(C)S)SC(C)C | -20 ± 1 | 49 ± 1 |  |

* * *

C[C@]1(P)C[C@](C)(N)C(=O)O1

| product | reaction energy (kcal/mol) | barrier (kcal/mol) | kind |
|---|---|---|---|
| CC(=P)CC(C)(N)C(=O)O | +6 ± 1 | 50 ± 1 |  |
| C=C(P)CC(C)(N)C(=O)O | +7 ± 1 | 60 ± 1 |  |
| C[C@]12C[C@](C)(P)O[C@@]1(O)N2 | +35 ± 1 | 67 ± 1 |  |
| CC1=CC(C)(P)OC1=O.N | +9 ± 1 | 67 ± 1 | loss of ammonia |
| C[C@@](N)(C=O)C[C@@]1(C)OP1 | +25 ± 1 | 76 ± 1 |  |

* * *

N#CC1=C=C[C]O1.O[C@H]1[C@@H]2C[C@]12Br

| product | reaction energy (kcal/mol) | barrier (kcal/mol) | kind |
|---|---|---|---|
| N=C(O[C@H]1[C@@H]2C[C@@]21Br)C1=C=C[C]O1 | -9 ± 2 | 50 ± 2 | addition |